Lowest calculated barriers found (electronic energies, gas phase; reactants and products apart; from a machine-learned potential)

FCCC(=S)OCC(F)(F)F
* O=C(CCF)SCC(F)(F)F, reaction energy -61 ± 3 kJ/mol, activation energy 220 ± 3 kJ/mol
* C=CC(=S)OCC(F)(F)F.F, reaction energy 43 ± 3 kJ/mol, activation energy 248 ± 3 kJ/mol
* FC/C=C(\S)OCC(F)(F)F, reaction energy 73 ± 3 kJ/mol, activation energy 269 ± 3 kJ/mol
* F.FCCC(=S)OC=C(F)F, reaction energy 147 ± 3 kJ/mol, activation energy 332 ± 3 kJ/mol
* FCC=C=S.OCC(F)(F)F, reaction energy 134 ± 3 kJ/mol, activation energy 335 ± 3 kJ/mol
* C=C.FC(=S)OCC(F)(F)F, reaction energy 102 ± 3 kJ/mol, activation energy 340 ± 3 kJ/mol
* FCCC=S.O=CC(F)(F)F, reaction energy 125 ± 3 kJ/mol, activation energy 352 ± 3 kJ/mol

* * *

C=CO.O=CCO
* O=CCC(O)CO, reaction energy -108 ± 1 kJ/mol, activation energy 55 ± 1 kJ/mol
* C=COC(O)CO, reaction energy -46 ± 1 kJ/mol, activation energy 156 ± 1 kJ/mol
* CC(O)O/C=C/O, reaction energy -47 ± 1 kJ/mol, activation energy 159 ± 1 kJ/mol
* O[C@@H]1COC[C@@H]1O, reaction energy -86 ± 1 kJ/mol, activation energy 173 ± 1 kJ/mol
* O=C(CO)CCO, reaction energy -119 ± 1 kJ/mol, activation energy 198 ± 1 kJ/mol
* CC(O)OCC=O, reaction energy -89 ± 1 kJ/mol, activation energy 206 ± 1 kJ/mol
* O=CCOCCO, reaction energy -40 ± 1 kJ/mol, activation energy 210 ± 1 kJ/mol

* * *

CC(N)ON=C=CCO
* CC(N)=O.N#CCCO, reaction energy -290 ± 3 kJ/mol, activation energy 102 ± 3 kJ/mol
* CC=N.OCC=C=NO, reaction energy 83 ± 3 kJ/mol, activation energy 210 ± 3 kJ/mol
* CC=N.O=N/C=C\CO, reaction energy 79 ± 3 kJ/mol, activation energy 214 ± 3 kJ/mol
* CC=N.O=N/C=C/CO, reaction energy 80 ± 3 kJ/mol, activation energy 215 ± 3 kJ/mol
* C=CN.O=N/C=C\CO, reaction energy 91 ± 3 kJ/mol, activation energy 231 ± 3 kJ/mol

* * *

C=[N+](C)[O-].N#Cc1ccc(CO)cc1
* CN1CN=C(c2ccc(CO)cc2)O1, reaction energy -105 ± 4 kJ/mol, activation energy 54 ± 4 kJ/mol

* * *

CN[C@@H](C)O[C@@H](O)S
* CNC(C)O.OC=S, reaction energy 29 ± 2 kJ/mol, activation energy 154 ± 2 kJ/mol
* CNC(C)OC=S.O, reaction energy 30 ± 2 kJ/mol, activation energy 167 ± 2 kJ/mol

* * *

C/C(C#N)=N/OCO
* C/C(C#N)=N/O.C=O, reaction energy 74 ± 2 kJ/mol, activation energy 228 ± 2 kJ/mol
* C=O.CC(C#N)N=O, reaction energy 151 ± 2 kJ/mol, activation energy 246 ± 2 kJ/mol
* C=C(C#N)NOCO, reaction energy 52 ± 2 kJ/mol, activation energy 304 ± 2 kJ/mol